Calculated reactions (electronic energies, gas phase; machine-learned potential)

C=C/[NH+]=C(/C)O
- CC1(O)CC=[NH+]1: barrier 2.25 ± 0.02 eV
- C=C(O)/[NH+]=C\C: barrier 2.70 ± 0.02 eV
- C/C=N/C(C)=[OH+]: barrier 3.25 ± 0.02 eV
- C=C=[NH+]C=C.O: barrier 3.74 ± 0.02 eV
C=NC1=CCC=CC1Br
- C=NC1=CC(Br)CC=C1: barrier 2.38 ± 0.03 eV
- C=N[C@H]1C(Br)=C[C@H]2C[C@H]21: barrier 3.45 ± 0.03 eV
- Br[C@H]1C2=NC[C@H]1[C@@H]1C[C@H]21: barrier 4.60 ± 0.09 eV